Easiest computed reactions found for C=N, by partner (gas phase, no zero-point energy; relative to separate molecules; closed-shell steps only; machine-learned potential)

barrier and reaction energy in kcal/mol
nitric acid → NCO[N+](=O)[O-]   2.8 ± 0.4   -21.5 ± 0.4
trimethylamine → CNCN(C)C   57.1 ± 0.5   -17.8 ± 0.4
formonitrile oxide → C1=NOCN1   10.3 ± 0.3   -42.0 ± 0.4
hydrogen bromide → NCBr   4.7 ± 0.2   -23.1 ± 0.2
hydrazine → NCNN   40.6 ± 0.3   -21.4 ± 0.3
isoprene → CC1=CCCNC1   23.2 ± 0.5   -34.4 ± 0.5